Isomers by computed energy, kJ/mol (gas phase, no zero-point energy; best shapes found; from a machine-learned potential, ±2 kJ/mol)

O=C1C[C@@H]2N[C@H]1S2  0
O=C1CC=[NH+]C1[S-]  28
O=C1C=[NH+]C([S-])C1  32

CCC(C)(O)N=O  0
CC(C)(O)CN=O  26
C[C@@H]1N(O)[C@@]1(C)O  39

CC[C@@H]1CC=N[C@@H]1C  0
C=C/N=C(/C)CCC  64
C/C=N/C/C=C/CC  80
C=C/N=C\CCCC  88

C[C@@H]1CCN(CCl)[C@H]1C  0
CC1N(CCl)CC1(C)C  66
C=C(C)C(C)N(C)CCl  77